Lowest calculated barriers found (gas phase, no zero-point energy; reactants and products apart; closed-shell steps only; from a machine-learned potential)

Reactions of C=C/N=C/CO.OC1=CN1CBr

| product | barrier (kJ/mol) | reaction energy (kJ/mol) |
|---|---|---|
| C=CN[C@@H](CO)[C@H]1C(=O)N1CBr | 28 ± 4 | -274 ± 4 |
| C=C[N-][C@@H](CO)[C@@H]1C(O)=[N+]1CBr | 63 ± 4 | -18 ± 9 |

* * *

Reactions of C=C[C@@](C)(F)O[C@]1(C)NO1

| product | barrier (kJ/mol) | reaction energy (kJ/mol) |
|---|---|---|
| C=CC(C)(F)O/C(C)=[NH+]/[O-] | 168 ± 3 | -1 ± 3 |

* * *

Reactions of CS[C@@H](N)[C@H]1C=N1

| product | barrier (kJ/mol) | reaction energy (kJ/mol) |
|---|---|---|
| [C-]#[N+]CC(N)SC | 190 ± 2 | -88 ± 2 |
| CS[C@H]1N[C@H]2N[C@H]21 | 247 ± 2 | 24 ± 2 |

* * *

Reactions of CNC(F)C1=CO1

| product | barrier (kJ/mol) | reaction energy (kJ/mol) |
|---|---|---|
| C[NH+]1/C(=C/[O-])C1F | 2 ± 2 | -93 ± 2 |

* * *

Reactions of C/C=N/CCC(=O)CC

| product | barrier (kJ/mol) | reaction energy (kJ/mol) |
|---|---|---|
| C/C=C1/CCNC(C)O1 | 183 ± 3 | 9 ± 3 |
| CCC1=CCNC(C)O1 | 206 ± 3 | -1 ± 3 |
| C/C=N/C/C=C(\O)CC | 299 ± 3 | 33 ± 3 |
| CCC1(O)CCN=C1C | 338 ± 3 | -30 ± 3 |
| C/C=N/CCC=O.C=C | 365 ± 3 | 138 ± 3 |

* * *

Reactions of C=COC(O)=C=NN

| product | barrier (kJ/mol) | reaction energy (kJ/mol) |
|---|---|---|
| C=COC(=O)C#N.N | 78 ± 2 | -231 ± 2 |
| CC=O.NN=C=C=O | 136 ± 2 | -16 ± 2 |